[R]C(O)C(=O)CO ([1,3] hydrogen shift): calculated barriers for 29 substituents R (electronic energies, gas phase; closed-shell steps only; lowest routes found)

R = trifluoromethyl: O=C(CO)C(O)C(F)(F)F → O/C=C(/O)C(O)C(F)(F)F

barrier, kJ/mol
C[Si](C)(C)C(O)C(=O)CO → C[Si](C)(C)C(O)/C(O)=C\O: 293 ± 3
C=C(C)C(O)C(=O)CO → C=C(C)C(O)/C(O)=C\O: 298 ± 2
O=C(CO)CO → O/C=C(/O)CO: 300 ± 1
O=C(CO)C(O)c1cccs1 → O/C=C(/O)C(O)c1cccs1: 301 ± 3
COC(=O)C(O)C(=O)CO → COC(=O)C(O)/C(O)=C\O: 301 ± 2
O=C(CO)C(O)C(F)F → O/C=C(/O)C(O)C(F)F: 302 ± 3
O=C(CO)C(O)Br → O/C=C(/O)C(O)Br: 304 ± 2
O=C(CO)C(O)[SiH3] → O/C=C(/O)C(O)[SiH3]: 304 ± 2
O=C(CO)C(O)C1CC1 → O/C=C(/O)C(O)C1CC1: 304 ± 2
O=C(CO)C(O)CCO → O/C=C(/O)C(O)CCO: 304 ± 2
CC(=O)C(O)C(=O)CO → CC(=O)C(O)/C(O)=C\O: 306 ± 2
C=CCC(O)C(=O)CO → C=CCC(O)/C(O)=C\O: 306 ± 2
O=C(CO)C(O)C(F)(F)F → O/C=C(/O)C(O)C(F)(F)F: 308 ± 3
N#CC(O)C(=O)CO → N#CC(O)/C(O)=C\O: 309 ± 2
O=C(CO)C(O)Cl → O/C=C(/O)C(O)Cl: 309 ± 2
CC#CC(O)C(=O)CO → CC#CC(O)/C(O)=C\O: 309 ± 2
O=C(CO)C(O)CF → O/C=C(/O)C(O)CF: 309 ± 2
CP(C)C(O)C(=O)CO → CP(C)C(O)/C(O)=C\O: 309 ± 3
O=C(CO)C(O)CCl → O/C=C(/O)C(O)CCl: 310 ± 2
O=C(O)C(O)C(=O)CO → O=C(O)C(O)/C(O)=C\O: 311 ± 2
O=C(CO)C(O)O → O/C=C(/O)C(O)O: 311 ± 1
O=C(CO)C(O)F → O/C=C(/O)C(O)F: 311 ± 2
NC(O)C(=O)CO → NC(O)/C(O)=C\O: 312 ± 2
CC(=O)OC(O)C(=O)CO → CC(=O)OC(O)/C(O)=C\O: 312 ± 2
COCC(O)C(=O)CO → COCC(O)/C(O)=C\O: 313 ± 2
CC(C)(C)C(O)C(=O)CO → CC(C)(C)C(O)/C(O)=C\O: 320 ± 2
C=CC(O)C(=O)CO → C=CC(O)/C(O)=C\O: 322 ± 1
O=C(CO)C(O)OC(F)(F)F → O/C=C(/O)C(O)OC(F)(F)F: 322 ± 3
COC(O)C(=O)CO → COC(O)/C(O)=C\O: 327 ± 1